Computed barriers for different R in [R]C1=CC(=O)OC1=O with hydrogen sulfide (addition) (gas phase, electronic energies; relative to separate molecules; closed-shell steps only; lowest routes found; from a machine-learned potential)

R = propynyl: CC#CC1=CC(=O)OC1=O.S → CC#CC1(S)C=C(O)OC1=O

barrier, kcal/mol
O=C1C=C(C2CC2)C(=O)O1.S → O=C1OC(O)=CC1(S)C1CC1: 55 ± 1
O=C1C=CC(=O)O1.S → O=C1OC(O)=CC1S: 57 ± 1
O=C1C=C(Cl)C(=O)O1.S → O=C1OC(O)=CC1(S)Cl: 57 ± 1
C=CC1=CC(=O)OC1=O.S → C=CC1(S)C=C(O)OC1=O: 56 ± 2
CC#CC1=CC(=O)OC1=O.S → CC#CC1(S)C=C(O)OC1=O: 56 ± 2